Calculated barriers (electronic energies, gas phase; relative to separate molecules; closed-shell steps only; ±0.9 kcal/mol)

Start: CN(O)P(C)O.FC1(S)CNC1
* CN(O)P(C)OCC(F)(S)CN, Ea = 60.4 kcal/mol